Easiest reactions found, calculated (gas phase, no zero-point energy; products apart; closed-shell steps only; ±0.6 kcal/mol)

product, barrier, reaction energy (kcal/mol)

CCC(O)(C=N)C(C)C
C=CC.CC/C(O)=C\N	63.1	31.3  (loss of propene)
CC[C@]1(C(C)C)O[C@@H]1N	72.9	12.5
CC.CC(C)C(=O)C=N	89.3	13.6  (loss of ethane)
CCC(=C=N)C(C)C.O	89.9	22.5  (loss of water)
CCC.CCC(=O)C=N	92.3	14.1
C=N.CCC(=O)C(C)C	93.6	16.8